Reactions found by calculation (electronic energies, gas phase; reactants and products apart; closed-shell steps only; machine-learned potential, ±0.7 kcal/mol)

C/C(F)=C1/N=C[CH:1]([NH2:2])[NH:3]1>>CC(F)=C1N=C[CH:1]=[N:3]1.[NH3:2]
broken C1-N2, N3-H4; formed N2-H4
barrier 50.2 kcal/mol; ΔE = +0.8 kcal/mol

C/C(F)=C1/N=[CH:1][CH:2](N)N1>>C/C(F)=C1/[N-][CH2:1][C:2](N)=[NH+]1
broken C2-H3; formed C1-H3
barrier 55.7 kcal/mol; ΔE = +31.0 kcal/mol

C/[C:1](F)=C1/N=C[CH:2]([NH2:3])[NH:4]1>>C[CH:1](F)C(/N=C\[CH:2]=[NH:3])=[NH:4]
broken C2-N4, N3-H5; formed C1-H5
barrier 60.4 kcal/mol; ΔE = +5.9 kcal/mol

C/[C:1](F)=[C:2]1/N=CC(N)[NH:3]1>>C[C@:1]1(F)[C@@H:2]2N=C[C@H](N)[N:3]12
broken N3-H4; formed C1-N3, C2-H4
barrier 74.5 kcal/mol; ΔE = +13.6 kcal/mol

CC(/C(=C\[CH3:1])CF)=[O:2]>>C/C(=C(/C=[CH2:1])CF)[OH:2]
broken C1-H3; formed O2-H3
barrier 32.0 kcal/mol; ΔE = +8.4 kcal/mol

C/C=C(/CF)C([CH3:1])=[O:2]>>C/C=C(/CF)C(=[CH2:1])[OH:2]
broken C1-H3; formed O2-H3
barrier 66.4 kcal/mol; ΔE = +11.0 kcal/mol

O=[C:2](/C(=C\[CH3:1])CF)[CH3:3]>>O=[C:2]=C(C=[CH2:1])CF.[CH4:3]
broken C1-H4, C2-C3; formed C3-H4
barrier 82.0 kcal/mol; ΔE = +24.3 kcal/mol

C[C@H](CO)O[C@@H:1](C)[C:2](=O)[Cl:3]>>C[C@H](CO)O[C@@H:1](C)[Cl:3].[O+]#[C-:2]
broken C1-C2, C2-Cl3; formed C1-Cl3
barrier 44.3 kcal/mol; ΔE = +7.8 kcal/mol

C[C@H](CO)O[C@@H:1](C)[C:2](=O)[Cl:3]>>CC(CO)O[C:1](C)=[C:2]=O.[ClH:3]
broken C1-H4, C2-Cl3; formed Cl3-H4
barrier 50.1 kcal/mol; ΔE = +38.1 kcal/mol

C[C@@H:1](CO)[O:2][C@H:3](C)C(Cl)=[O:4]>>C/[CH:3]=C(\Cl)[OH:4].C[C:1](CO)=[O:2]
broken C1-H5, O2-C3; formed O4-H5
barrier 65.9 kcal/mol; ΔE = +19.2 kcal/mol

C[C@@H](O[C@@H](C)[C:2](Cl)=[O:3])[CH2:1]O>>C[C@H]1O[C@@H](C)[C@:2](Cl)([OH:3])[C@H:1]1O
broken C1-H4; formed C1-C2, O3-H4
barrier 80.9 kcal/mol; ΔE = -3.2 kcal/mol

C[C@@H](O[C@@H:1](C)[CH2:2][OH:3])C(=O)Cl>>CC(O[CH2:1]C)C(=O)Cl.[CH2:2]=[O:3]
broken C1-C2, O3-H4; formed C1-H4
barrier 99.4 kcal/mol; ΔE = +22.8 kcal/mol

C[C@@H]1C[C@H:1]2[C@@H:2]([Cl:3])[C@@H:4]12>>C[C@@H]1C[C@@H:1]([Cl:3])[CH:2]=[CH:4]1
broken C1-C4, C2-Cl3; formed C1-Cl3
barrier 24.9 kcal/mol; ΔE = -30.2 kcal/mol

BrCC1C[NH:2]1.C[SiH2:1]C(=S)Cl>>C[Si@@H:1](C(=S)Cl)[N:2]1C[C@@H]1CBr.[H:3][H:4]
broken Si1-H3, N2-H4; formed Si1-N2, H3-H4
barrier 34.5 kcal/mol; ΔE = -10.5 kcal/mol

CC(F)(O[NH2:1])C(C#[C:3]F)=[C:2]=O>>CC1(F)O[NH:1][C:2](=O)C1=C=[CH:3]F
broken N1-H4; formed N1-C2, C3-H4
barrier 44.4 kcal/mol; ΔE = -37.6 kcal/mol

NO[C:2](F)([CH3:1])[C:3](=C=O)C#[C:4]F>>NO[C:2](F)=[CH2:1].O=C=[C:3]=C=[CH:4]F
broken C1-H5, C2-C3; formed C4-H5
barrier 70.5 kcal/mol; ΔE = +29.9 kcal/mol

NOC(F)(C(C#[C:3]F)=[C:2]=O)[CH3:1]>>NOC1(F)C([CH:2]=O)=C=[C:3](F)[CH2:1]1
broken C1-H4; formed C1-C3, C2-H4
barrier 112.8 kcal/mol; ΔE = +13.7 kcal/mol